Computed reactions, easiest found (electronic energies, gas phase; products apart; closed-shell steps only; machine-learned potential)

reaction, barrier, reaction energy (kcal/mol)
CC(F)(F)CCP>>C=C(F)CCP.F,64.7 ± 0.5,24.6 ± 0.5
CC(F)(F)CCP>>C/C(F)=C/CP.F,66.4 ± 0.5,22.0 ± 0.5
CC(F)(F)CCP>>C/C(F)=C\CP.F,66.6 ± 0.5,23.4 ± 0.5
CC(F)(F)CCP>>CC1(F)CCP1.F,80.6 ± 2.1,19.0 ± 0.5
CC(F)(F)CCP>>C=P.CC(C)(F)F,93.8 ± 0.5,23.4 ± 0.5
CC(F)(F)CCP>>CC(F)CCPF,101.9 ± 2.2,-12.5 ± 0.5